Easiest reactions found, calculated (gas phase, electronic energies; relative to separate molecules; machine-learned potential, ±0.8 kcal/mol)

CC1=CC1=S.CCC1(O)N=N1

| product | barrier (kcal/mol) | reaction energy (kcal/mol) | kind |
|---|---|---|---|
| CCC1(OC2(C)CC2=S)N=N1 | 45.0 | -13.8 | addition |
| CCC1(O[C@@H]2C(=S)[C@H]2C)N=N1 | 48.2 | -11.3 | addition |
| CC1=C(S)[C@@H]1[C@@H](C)C1(O)N=N1 | 61.5 | -13.2 | addition |
| CC1=C[C@@]1(S)[C@@H](C)C1(O)N=N1 | 67.0 | -12.1 | addition |